Calculated reactions, lowest barriers found (gas phase, electronic energies; reactants and products apart; closed-shell steps only; from a machine-learned potential, ±0.7 kcal/mol)

reactant: C/C=C(OCN)\C(C)=C/Cl
product: C=N.CCC(=O)/C(C)=C\Cl
barrier: 38 kcal/mol
reaction energy: 9 kcal/mol

reactant: C/C=C(OCN)\C(C)=C/Cl
product: C=C/C(OCN)=C(/C)CCl
barrier: 46 kcal/mol
reaction energy: 5 kcal/mol

reactant: CN.NCC=O
product: CNC(O)CN
barrier: 25 kcal/mol
reaction energy: -16 kcal/mol

reactant: CN.NCC=O
product: COC(N)CN
barrier: 64 kcal/mol
reaction energy: -12 kcal/mol

reactant: CN.NCC=O
product: NCC(=O)CN.[H][H]
barrier: 82 kcal/mol
reaction energy: 5 kcal/mol

reactant: O=C(O)OCc1ccncc1
product: O=C=O.OCc1ccncc1
barrier: 44 kcal/mol
reaction energy: 0 kcal/mol

reactant: O=C(O)OCc1ccncc1
product: C=C1C=CN=CC1OC(=O)O
barrier: 58 kcal/mol
reaction energy: 31 kcal/mol

reactant: O=C(O)OCc1ccncc1
product: O=C1OCC2(C=CN=CC2)O1
barrier: 71 kcal/mol
reaction energy: 25 kcal/mol

reactant: O=C(O)OCc1ccncc1
product: C1=CC2(CC=N1)CO2.O=C=O
barrier: 73 kcal/mol
reaction energy: 41 kcal/mol

reactant: O=C(O)OCc1ccncc1
product: O=C1OC[C@@H]2C=CN=C[C@H]2O1
barrier: 94 kcal/mol
reaction energy: 34 kcal/mol

reactant: O=C(O)OCc1ccncc1
product: O=Cc1ccncc1.O[C]O
barrier: 102 kcal/mol
reaction energy: 63 kcal/mol

reactant: OC1CN=C2CCON21
product: O=CCNC1=NOCC1
barrier: 45 kcal/mol
reaction energy: -2 kcal/mol